Computed reactions, easiest found (gas phase, no zero-point energy; products apart; closed-shell steps only; from a machine-learned potential, ±3 kJ/mol)

Reactant: C=CC(C)(O)C(C)(C)CCN
Product: C.C=CC(=O)C(C)(C)CCN
Barrier: 353 kJ/mol
Reaction energy: +16 kJ/mol

Reactant: C=CC(C)(O)C(C)(C)CCN
Product: C=CC(C)=O.CC(C)CCN
Barrier: 359 kJ/mol
Reaction energy: +27 kJ/mol

Reactant: C=CC(C)(O)C(C)(C)CCN
Product: C[C@H]1[C@H](N)CC(C)(C)[C@]1(C)O
Barrier: 369 kJ/mol
Reaction energy: -93 kJ/mol

Reactant: C=CC(C)(O)C(C)(C)CCN
Product: C[C@]1(CCN)CCC[C@]1(C)O
Barrier: 442 kJ/mol
Reaction energy: -73 kJ/mol